Calculated reaction energies (gas phase, no zero-point energy; products apart; closed-shell steps only; from a machine-learned potential, ±0.03 eV)

From C=CCN/C=C/N(C)C
  C=CCC(C=N)N(C)C   reaction energy -0.25 eV  ([3,3] sigmatropic shift)
  C=CC/N=C/CN(C)C   reaction energy -0.13 eV  ([1,3] hydrogen shift)
  CN(C)[C@@H]1C[C@H]2CN[C@H]21   reaction energy 0.42 eV


From C=CC(C#N)N/C=C/P(C)C
  CP(C)C(C=N)C/C=C\C#N   reaction energy -0.44 eV  ([3,3] sigmatropic shift)
  C=CC=C=NC(C=N)P(C)C   reaction energy 0.86 eV  ([3,3] sigmatropic shift)
  C=CC(C#N)/N=C/CP(C)C   reaction energy -0.08 eV  ([1,3] hydrogen shift)


From C=CC(COC)N/C=C/C(F)(F)F
  COC/C=C\CC(C=N)C(F)(F)F   reaction energy -0.06 eV  ([3,3] sigmatropic shift)
  COC/C=C/CC(C=N)C(F)(F)F   reaction energy -0.10 eV  ([3,3] sigmatropic shift)
  C=C=CCOC.N=CCC(F)(F)F   reaction energy 1.36 eV


From C=CCN/C=C/CCl
  C=CCC(C=N)CCl   reaction energy -0.30 eV  ([3,3] sigmatropic shift)
  C=CC/N=C/CCCl   reaction energy -0.08 eV  ([1,3] hydrogen shift)


From C=CC(N/C=C\C(C)C)OC
  CO/C=C/CC(C=N)C(C)C   reaction energy -0.30 eV  ([3,3] sigmatropic shift)
  C=C/C=N\C=C/C(C)C.CO   reaction energy 0.50 eV  (loss of methanol)
  C=CCOC.CC(C)=CC=N   reaction energy 0.67 eV


From C=CC(N)N/C=C/Cc1ccccc1
  C=C/C=N/C=C/Cc1ccccc1.N   reaction energy 0.28 eV  (loss of ammonia)


From C#C/C=C/NCC=C
  C#CC1C=NCCC1   reaction energy -0.83 eV
  C#CC/C=N/CC=C   reaction energy 0.06 eV  ([1,3] hydrogen shift)
  C#CC=C=N.C=CC   reaction energy 1.03 eV  (loss of propene)
  C#C[C@@H]1C=NC[C@@H]1C   reaction energy -0.85 eV
  C=C=C[C@@H]1N[C@@H]1C=C   reaction energy 0.40 eV
  C=C=C/C=N\CC=C   reaction energy -0.01 eV  ([1,5] hydrogen shift)


From C=CC(C=O)N/C=C/OC
  COC(C=N)C/C=C/C=O   reaction energy -0.54 eV  ([3,3] sigmatropic shift)
  CO[C@@H]1C=N[C@H](C=O)[C@@H]1C   reaction energy -1.00 eV
  C=C/C=N/C=C/OC.C=O   reaction energy 0.71 eV  (loss of formaldehyde)


From C=CCN/C=C/CO
  C=CCC(C=N)CO   reaction energy -0.26 eV  ([3,3] sigmatropic shift)
  C=C=C.N=CCCO   reaction energy 1.09 eV
  C[C@@H]1CN=C[C@@H]1CO   reaction energy -0.93 eV
  C=CCNCC1CO1   reaction energy 0.71 eV
  C=C=CNCC=C.O   reaction energy 1.14 eV  (loss of water)
  CC1CN/C1=C/CO   reaction energy 0.01 eV


From C=CC(N/C=C/c1cccs1)OC(F)(F)F
  N=CC(C/C=C/OC(F)(F)F)c1cccs1   reaction energy -0.06 eV  ([3,3] sigmatropic shift)
  C[C@H]1[C@@H](OC(F)(F)F)N=C[C@H]1c1cccs1   reaction energy -0.84 eV


From C=CC(N/C=C/Br)c1ccco1
  N=CC(Br)C/C=C/c1ccco1   reaction energy -0.66 eV  ([3,3] sigmatropic shift)
  C=C/C=C1/OC=C[C@@H]1[C@H](Br)C=N   reaction energy 0.07 eV  ([3,3] sigmatropic shift)
  C=C=Cc1ccco1.N=CCBr   reaction energy 0.96 eV
  C=C/C(=[NH+]\[CH-]CBr)c1ccco1   reaction energy 0.32 eV  ([1,4] hydrogen shift)


From C=CCN/C=C/c1ccccc1
  C=CC/N=C/Cc1ccccc1   reaction energy 0.00 eV  ([1,3] hydrogen shift)